Calculated reactions, lowest barriers found (electronic energies, gas phase; products apart, ions in contact)

**C[C@@H]1C[C@H]1[CH+]CC(=O)O**
→ [CH2+][C@@H]1[C@@H](C)[C@H]1CC(=O)O: barrier 0.37 ± 0.02 eV, ΔE 0.24 ± 0.02 eV
→ CC[CH+]/C=C/CC(=O)O: barrier 1.53 ± 0.02 eV, ΔE -0.07 ± 0.02 eV
→ C=CC.[OH+]=C1CC=CO1: barrier 1.79 ± 0.02 eV, ΔE 0.70 ± 0.02 eV
→ C[C@@H]1C[C@H]1/C=C\C(O)=[OH+]: barrier 1.95 ± 0.02 eV, ΔE -0.19 ± 0.02 eV
**CCC/C(NC)=C(\Cl)SCO**
→ C=O.CCCC(NC)C(=S)Cl: barrier 1.95 ± 0.03 eV, ΔE 0.87 ± 0.03 eV
→ CCC/C(=N\C)C(=S)Cl.CO: barrier 2.32 ± 0.04 eV, ΔE 0.96 ± 0.03 eV
**CSC1(N)CC(=O)N1F**
→ CSC(=N)C/C(O)=N/F: barrier 0.78 ± 0.03 eV, ΔE -0.52 ± 0.03 eV
→ C=C=O.CS/C(N)=N/F: barrier 1.81 ± 0.03 eV, ΔE 0.51 ± 0.03 eV
→ CSC1(N)CN1C(=O)F: barrier 1.99 ± 0.03 eV, ΔE -1.82 ± 0.03 eV
→ CS.N=C1CC(=O)N1F: barrier 2.25 ± 0.03 eV, ΔE 0.78 ± 0.03 eV
**C/C(=C/CN(C)O)N=O**
→ CC(/C=C/N(C)O)=[NH+]\[O-]: barrier 1.52 ± 0.03 eV, ΔE -0.41 ± 0.03 eV
→ C=CC(C)N=O.C=NO: barrier 2.27 ± 0.03 eV, ΔE 0.64 ± 0.03 eV
→ C=NC/C=C(/C)N=O.O: barrier 2.57 ± 0.03 eV, ΔE -0.90 ± 0.03 eV
→ C[C@@H](N=O)[C@@H]1CN(C)O1: barrier 2.83 ± 0.03 eV, ΔE 0.52 ± 0.03 eV
**C=CP(N)CCN**
→ C/C=P/N.C=CN: barrier 2.07 ± 0.02 eV, ΔE 0.80 ± 0.02 eV
→ CC1NCCP1N: barrier 2.24 ± 0.02 eV, ΔE -0.65 ± 0.02 eV
→ CC1NP1CCN: barrier 3.23 ± 0.02 eV, ΔE 0.39 ± 0.02 eV
**C=C(C)C(C)(O)SCN**
→ C=C(C)C(C)=O.NCS: barrier 1.85 ± 0.03 eV, ΔE 0.24 ± 0.03 eV
→ C=C(C)C(C)(O)S.C=N: barrier 2.02 ± 0.03 eV, ΔE 0.87 ± 0.03 eV
→ C=C(C)C(=C)SCN.O: barrier 2.76 ± 0.03 eV, ΔE 0.50 ± 0.03 eV
→ CC1(C)OC1(C)SCN: barrier 2.86 ± 0.03 eV, ΔE 0.29 ± 0.03 eV
→ C.C=C(C)C(=O)SCN: barrier 3.55 ± 0.03 eV, ΔE -0.19 ± 0.03 eV